[1,4] shift of a group: 4 computed examples (gas phase, electronic energies; closed-shell steps only)

barrier, reaction energy in kJ/mol
CS(=O)(=O)CO[O-]>>COOCS(=O)[O-]  238 ± 4  -31 ± 2
[O-]OCC1CO1>>[CH-]1COOCO1  217 ± 1  45 ± 1
CC(=O)CO[O-]>>COOC[C-]=O  356 ± 1  178 ± 1
CS(=O)CO[O-]>>COOCS[O-]  211 ± 2  -4 ± 2